Computed reactions, easiest found (gas phase, electronic energies; reactants and products apart; from a machine-learned potential)

reaction, barrier, reaction energy (kcal/mol)
C[SiH](O)CO.O=NOF>>C[SiH](CO)ON=O.OF,24.8 ± 0.6,10.4 ± 0.6
C[SiH](O)CO.O=NOF>>C[Si@@H](O)[C@@H](O)N=O.OF,39.5 ± 0.7,-10.7 ± 0.6
C#CONCO.CC1C=C(Br)C1>>CC1=CC(Br)(/C=C/ONCO)C1,36.2 ± 0.8,-54.0 ± 0.8
C#CONCO.CC1C=C(Br)C1>>C#CONCO[C@@H]1[C@H](C)C[C@H]1Br,57.6 ± 0.9,-18.3 ± 0.8
C[C@@H](CON)[C@]1(O)CO1>>CC(CON)C(=O)CO,35.5 ± 0.6,-18.8 ± 0.6
C[C@@H](CON)[C@]1(O)CO1>>CC1CONCC1(O)O,54.2 ± 0.6,-30.0 ± 0.6
C[C@@H](CON)[C@]1(O)CO1>>COC(=O)C(C)CON,63.8 ± 0.6,-27.4 ± 0.6
C=CC(Br)=C=S>>S=C1CC=C1Br,30.5 ± 0.4,0.0 ± 0.4
C=CC(Br)=C=S>>C=CC1=C(Br)S1,46.0 ± 2.0,25.7 ± 0.4
C=CC(Br)=C=S>>C#C.SC#CBr,80.7 ± 0.4,61.5 ± 0.4